Loss of carbon dioxide, calculated barrier and reaction energy (gas phase, no zero-point energy; products apart, ions in contact; closed-shell steps only)

(barrier, reaction energy; kcal/mol)
C=C/C(Cl)=C(\C)OC(=O)O>>C=CC(Cl)C(C)=O.O=C=O  39.0 ± 0.7  -12.0 ± 0.7
C=C/C(Cl)=C(\C)OC(=O)O>>C=C/C(Cl)=C(\C)O.O=C=O  39.6 ± 0.7  -10.9 ± 0.7
COOC(=O)O>>COO.O=C=O  41.7 ± 0.2  -4.0 ± 0.2
CC1=NC1OC=O>>CC1C=N1.O=C=O  50.2 ± 0.5  -10.1 ± 0.5
CC1=NC1OC=O>>CC1=CN1.O=C=O  61.0 ± 0.5  19.0 ± 0.5
CC1=[NH+]CC(=O)O1>>CC#[N+]C.O=C=O  116.7 ± 0.5  -0.9 ± 0.5